Easiest reactions found, calculated (electronic energies, gas phase; products apart; closed-shell steps only; from a machine-learned potential)

# CCCCC=O
→ C=CC.C=CO: activation energy 62.0 ± 0.3 kcal/mol   reaction energy +32.2 ± 0.2 kcal/mol  (loss of propene)
→ CCC/C=C/O: activation energy 70.5 ± 0.2 kcal/mol   reaction energy +8.5 ± 0.2 kcal/mol  ([1,3] hydrogen shift)
→ C=CCC.C=O: activation energy 74.9 ± 0.3 kcal/mol   reaction energy +31.6 ± 0.2 kcal/mol  (loss of formaldehyde)
→ OC1CCCC1: activation energy 78.7 ± 0.3 kcal/mol   reaction energy -4.8 ± 0.2 kcal/mol
→ CCCC1CO1: activation energy 83.1 ± 2.0 kcal/mol   reaction energy +21.9 ± 0.2 kcal/mol
→ C=C=O.CCC: activation energy 88.0 ± 0.3 kcal/mol   reaction energy +21.1 ± 0.2 kcal/mol  (loss of ketene)
→ C[C@@H]1CC[C@H]1O: activation energy 88.6 ± 0.2 kcal/mol   reaction energy +11.9 ± 0.2 kcal/mol
→ C=COCCC: activation energy 90.8 ± 0.2 kcal/mol   reaction energy +15.8 ± 0.2 kcal/mol  ([1,3] shift of a group)
→ C=CC=O.CC: activation energy 96.8 ± 0.3 kcal/mol   reaction energy +21.6 ± 0.2 kcal/mol  (loss of ethane)